Isomers, calculated energies in kcal/mol (electronic energies, gas phase; best shapes found; from a machine-learned potential)

CC1(N=C=O)CC/C1=C/O < CC1(N=C=O)CC/C1=C\O < C=C(C)C(=C)C(O)OC#N < CC1=C(C(O)OC#N)CC1
0, 1 ± 1, 18 ± 1, 24 ± 1

CC1=CBOC=C1C < CC1=C(C)COB=C1 < CC1=C(C)CB=[O+][CH-]1
0, 60 ± 1, 74 ± 2